Computed reactant, transition state and product (gas phase, no zero-point energy; machine-learned potential, ±2 kJ/mol)

OC(F)[SiH2]NP → OC[SiH](F)NP

Start (Å)
O 2.0 -0.1 1.8
C 1.5 -0.3 0.6
F 1.5 -1.7 0.3
Si -0.3 0.3 0.4
N -0.9 -0.4 -1.0
P -2.2 0.2 -2.0
H 3.0 -0.2 1.9
H 2.2 0.1 -0.2
H -1.0 -0.1 1.7
H -0.3 1.8 0.2
H -0.6 -1.4 -1.2
H -3.1 0.6 -0.9
H -1.8 1.5 -2.2

Saddle point (Å), 109 kJ/mol above the start
O 2.2 0.5 1.7
C 1.6 0.2 0.6
F 0.6 -1.8 0.5
Si -0.3 -0.3 0.5
N -1.0 -0.7 -1.0
P -2.0 0.2 -2.0
H 3.2 0.6 1.6
H 2.3 0.1 -0.2
H -0.9 -0.5 1.8
H -0.6 1.2 0.4
H -0.9 -1.6 -1.3
H -2.9 0.9 -1.1
H -1.2 1.4 -2.2

Product (Å), -207 kJ/mol from the start
O 1.8 0.8 1.6
C 1.3 0.5 0.3
F 0.6 -2.1 0.8
Si -0.1 -0.7 0.4
N -0.9 -0.9 -1.0
P -2.1 0.1 -1.6
H 2.5 1.4 1.5
H 2.1 0.1 -0.4
H -1.0 -0.3 1.5
H 0.9 1.4 -0.2
H -0.8 -1.7 -1.6
H -2.9 0.4 -0.5
H -1.5 1.4 -1.5

Changing bonds at start, saddle and product (Å; atoms numbered as listed): C2–F3 1.41, 2.21, 2.80; Si4–H10 1.47, 1.53, 2.46; C2–H10 2.78, 2.45, 1.10; F3–Si4 2.68, 1.73, 1.59


C=C(N)C(=O)C(C)(O)OC → C=C(N)C(=O)C(C)=O.CO (loss of methanol)

Start (Å)
C -0.4 -0.6 2.3
C 0.7 -0.2 1.6
N 2.0 -0.1 2.2
C 0.7 0.3 0.2
O 1.7 0.8 -0.3
C -0.6 0.2 -0.7
C -1.5 1.3 -0.4
O -1.2 -1.1 -0.4
O -0.3 0.3 -2.0
C 0.6 -0.7 -2.5
H -1.3 -0.8 1.8
H -0.3 -0.9 3.4
H 2.0 -0.0 3.2
H 2.6 0.5 1.7
H -1.8 1.3 0.7
H -2.4 1.3 -1.0
H -1.0 2.3 -0.6
H -2.0 -1.1 -1.0
H 0.5 -0.7 -3.6
H 0.4 -1.7 -2.1
H 1.7 -0.4 -2.3

Saddle point (Å), 177 kJ/mol above the start
C -0.4 -1.0 2.2
C 0.7 -0.5 1.6
N 2.0 -0.4 2.1
C 0.5 0.3 0.3
O 1.4 0.9 -0.1
C -0.9 0.3 -0.4
C -1.4 1.7 -0.4
O -1.7 -0.7 -0.3
O -0.5 -0.1 -2.0
C 0.7 -0.7 -2.4
H -1.3 -1.1 1.8
H -0.2 -1.5 3.2
H 2.1 -0.5 3.1
H 2.5 0.3 1.7
H -1.8 1.9 0.6
H -2.3 1.7 -1.1
H -0.7 2.4 -0.7
H -1.3 -0.8 -1.6
H 0.5 -1.1 -3.4
H 0.9 -1.5 -1.7
H 1.5 0.1 -2.4

Product (Å), +19 kJ/mol from the start
C -0.4 -1.5 1.8
C 0.4 -0.5 1.4
N 1.8 -0.6 1.5
C -0.0 0.7 0.7
O 0.7 1.7 0.6
C -1.4 0.9 0.1
C -1.7 2.3 -0.4
O -2.2 -0.0 0.0
O 0.0 -0.5 -1.9
C 1.3 -1.1 -2.1
H -1.5 -1.4 1.6
H -0.0 -2.3 2.3
H 2.1 -1.1 2.3
H 2.2 0.4 1.5
H -1.5 3.0 0.4
H -2.7 2.3 -0.8
H -1.0 2.5 -1.2
H -0.6 -1.1 -1.5
H 1.2 -1.9 -2.8
H 1.7 -1.6 -1.1
H 2.0 -0.3 -2.4

Bond lengths, start to saddle to product (Å; atoms in order): C6–O9 1.39, 1.66, 2.80; O8–H18 0.96, 1.31, 2.51; O9–H18 2.42, 1.16, 0.96